Computed reactions and their energies (electronic energies, gas phase; relative to separate molecules; products apart, ions in contact; closed-shell steps only)

C=C[OH:3].[CH3:1][Br:2]>>C=C[O:3][CH3:1].[BrH:2]
broken C1-Br2, O3-H4; formed C1-O3, Br2-H4
reaction energy +24 ± 2 kJ/mol

C(=[CH2:3])[OH:4].[CH3:1][Br:2]>>C([CH2:3][CH3:1])=[O:4].[BrH:2]
broken C1-Br2, O4-H5; formed C1-C3, Br2-H5
reaction energy -55 ± 2 kJ/mol

Br[CH3:1].O[CH:3]=[CH2:2]>>O[CH2:3][CH2:2][CH2:1]Br
broken C1-H4; formed C1-C2, H4-C3
reaction energy -90 ± 2 kJ/mol

Br[CH3:1].O[CH:3]=[CH2:2]>>O[CH:3]([CH2:1]Br)[CH3:2]
broken C1-H4; formed C1-C3, H4-C2
reaction energy -107 ± 1 kJ/mol

N[C:1](CBr)=[O:2].[O+](=[CH2:3])[O-:4]>>N[C:1]1(CBr)[O:2][CH2:3]O[O:4]1
formed C1-O4, O2-C3
reaction energy -172 ± 2 kJ/mol

BrCC([NH2:1])=[O:2].[O-][O+:4]=[CH2:3]>>[O-][OH+:4][CH2:3][O:2]C(CBr)=[NH:1]
broken N1-H5; formed O2-C3, H5-O4
reaction energy +29 ± 2 kJ/mol

NC(=O)[CH2:1][Br:2].[O+](=[CH2:3])[O-:4]>>NC(=O)[CH2:1][O:4]O[CH2:3][Br:2]
broken C1-Br2; formed C1-O4, Br2-C3
reaction energy -203 ± 2 kJ/mol

[CH2:1]([OH:2])[Br:3].c1c[cH:5]ccc1[OH:4]>>C1=C[CH2:5]C=CC1=[O:4].[BrH:3].[CH2:1]=[O:2]
broken C1-Br3, O2-H6, O4-H7; formed Br3-H7, H6-C5
reaction energy +140 ± 3 kJ/mol

BrC[OH:1].Oc1cc[cH:3][cH:2]c1>>OC1=C[CH2:2][CH:3]([O:1]CBr)C=C1
broken O1-H4; formed O1-C3, H4-C2
reaction energy +72 ± 3 kJ/mol

O[CH2:1]Br.O[c:2]1cc[cH:3]cc1>>O[CH:1](Br)[C:2]1(O)C=C[CH2:3]C=C1
broken C1-H4; formed C1-C2, H4-C3
reaction energy +35 ± 3 kJ/mol

O[CH2:1]Br.Oc1c[cH:3]cc[cH:2]1>>OC1=C[CH2:3]C=C[C@@H:2]1[C@@H:1](O)Br
broken C1-H4; formed C1-C2, H4-C3
reaction energy +19 ± 3 kJ/mol

BrCC[C:1]#[CH:2].CC[OH:3]>>CC[O:3][C:1](CCBr)=[CH2:2]
broken O3-H4; formed C1-O3, C2-H4
reaction energy -150 ± 2 kJ/mol

BrCC[C:1]#[CH:2].CC[OH:3]>>CC[O:3]/[CH:2]=[CH:1]/CCBr
broken O3-H4; formed C1-H4, C2-O3
reaction energy -135 ± 2 kJ/mol

CC(C)(C)[CH2:1][Br:2].CN=[N+:3]=[N-:4]>>C/N=[N+:3](/[Br:2])[N-:4][CH2:1]C(C)(C)C
broken C1-Br2; formed C1-N4, Br2-N3
reaction energy +118 ± 3 kJ/mol

CC(C)(C)[CH2:1][Br:2].CN=[N+]=[N-:3]>>CN=[N+]=[N:3][CH2:1]C(C)(C)C.[Br-:2]
broken C1-Br2; formed C1-N3
reaction energy +102 ± 3 kJ/mol

C[C:1]1([CH3:2])NC(Br)=N[O:3]1>>C[C:1](N/C(Br)=N\[OH:3])=[CH2:2]
broken C1-O3, C2-H4; formed O3-H4
reaction energy +64 ± 2 kJ/mol

C[C:1]1(C)[NH:2]C(Br)=N[O:3]1>>C[C:1](C)=[N:2]/C(Br)=N\[OH:3]
broken C1-O3, N2-H4; formed O3-H4
reaction energy +34 ± 2 kJ/mol

CC1(C)O[N:4]=[C:2]([Br:3])[NH:1]1>>CC1(C)O[N:4]([Br:3])[CH:2]=[N:1]1
broken N1-H5, C2-Br3; formed C2-H5, Br3-N4
reaction energy +74 ± 2 kJ/mol

C[C:1]1(C)[NH:2]C(Br)=N[O:3]1>>C[CH:1](C)/[N:2]=C(/Br)N=[O:3]
broken C1-O3, N2-H4; formed C1-H4
reaction energy +126 ± 2 kJ/mol